Computed activation energies (electronic energies, gas phase)

{
 "reactant": "C=CC[C@@H]1P[Si@H]1C",
 "reactions_kcal_mol": [
  {
   "product": "C[Si@@H]1PC[C@H]2C[C@H]21",
   "barrier": 51,
   "error": 2
  },
  {
   "product": "C=C/C=C\\[SiH](C)P",
   "barrier": 54,
   "error": 1
  },
  {
   "product": "C[Si@@]12CCC[C@@H]1P2",
   "barrier": 68,
   "error": 1
  },
  {
   "product": "C[C@@H]1C[C@H]2[Si@H](C)P12",
   "barrier": 69,
   "error": 1
  }
 ]
}

---

{
 "reactant": "CC/C=N\\C(=O)O",
 "reactions_kcal_mol": [
  {
   "product": "C/C=C\\N=C(O)O",
   "barrier": 37,
   "error": 1,
   "type": "[1,5] hydrogen shift"
  },
  {
   "product": "C/C=C/N=C=O.O",
   "barrier": 56,
   "error": 1,
   "type": "loss of water"
  }
 ]
}

---

{
 "reactant": "CS/C(C)=C/S[SiH2]O",
 "reactions_kcal_mol": [
  {
   "product": "CSC1(C)CS[SiH2]O1",
   "barrier": 50,
   "error": 1
  },
  {
   "product": "CS/C(C)=C/[SH+][SiH2][O-]",
   "barrier": 53,
   "error": 1,
   "type": "[1,3] hydrogen shift"
  },
  {
   "product": "C=C(C=S)SC.O[SiH3]",
   "barrier": 67,
   "error": 1
  },
  {
   "product": "C=C([CH-]S[SiH2]O)[SH+]C",
   "barrier": 81,
   "error": 1,
   "type": "[1,3] hydrogen shift"
  }
 ]
}